Calculated relative energies of isomers, kJ/mol (electronic energies, gas phase; best shapes found; ±2 kJ/mol)

| isomer | energy |
|---|---|
| NC1=C(N)ONC1 | 0 |
| C=NO/C(N)=C/N | 29 |
| N=C=C(N)CNO | 87 |